Reactions found by calculation (gas phase, electronic energies; reactants and products apart; closed-shell steps only; ±0.7 kcal/mol)

CC[C@:1]([C@@H](C)S)([CH3:2])[O:3]CF>>CC[C:1](C(C)S)=[CH2:2].FC[OH:3]
broken C1–O3, C2–H4; formed O3–H4
ΔE 18.1 kcal/mol, activation energy 61.5 kcal/mol

C[C@@H](S)[C@:2](C)([CH2:1]C)[O:3]CF>>CC(S)/[C:2](C)=[CH:1]/C.FC[OH:3]
broken C1–H4, C2–O3; formed O3–H4
ΔE 16.3 kcal/mol, activation energy 61.9 kcal/mol

---

O=N[C:5](F)=[CH2:4].[OH+]=C1[CH:1]2[CH2:2][BH-:3]12>>O=N[C:5]1(F)[CH2:2][CH:1]=C(O)[BH:3][CH2:4]1
broken C1–B3, C2–B3; formed C2–C5, B3–C4
ΔE -54.1 kcal/mol, activation energy 12.9 kcal/mol

C1[CH:2]2C(=[OH+:1])[BH-:3]12.O=N[C:5](F)=[CH2:4]>>O=N[C@:5](F)([C@H:2]1C[BH:3]C1=[O:1])[CH3:4]
broken O1–H6, C2–B3; formed C2–C5, H6–C4
ΔE -25.5 kcal/mol, activation energy 31.1 kcal/mol

---

Cl[C@@H:4]1C(=[O:1])CCO[C@@H:2]1[OH:3]>>Cl/[CH:4]=C(/CCO[CH:2]=[O:3])[OH:1]
broken C2–C4, O3–H5; formed O1–H5
ΔE 2.4 kcal/mol, activation energy 33.1 kcal/mol

O=C1CC[O:1][C@H:2]([OH:3])[C@@H]1Cl>>O=C(CC[OH:1])C(Cl)[CH:2]=[O:3]
broken O1–C2, O3–H4; formed O1–H4
ΔE 10.8 kcal/mol, activation energy 48.8 kcal/mol

O=C1[C@@H](Cl)[C@@H](O)[O:3][CH2:2][CH2:1]1>>O=C(C(Cl)C(O)[OH:3])[CH:1]=[CH2:2]
broken C1–H4, C2–O3; formed O3–H4
ΔE 8.9 kcal/mol, activation energy 68.5 kcal/mol